Isomers, calculated energies in kJ/mol (gas phase, no zero-point energy; best shapes found; ±2 kJ/mol)

| isomer | energy |
|---|---|
| CC(/C=C\O)=C/[SiH2]Cl | 0 |
| C/C(=C/C=O)C([SiH3])Cl | 130 |
| C/C(CC=O)=C(\[SiH3])Cl | 136 |
| CC(/C=C\O)=C(\[SiH3])Cl | 156 |
| CC1=C[C@H](O)[C@@]1([SiH3])Cl | 188 |
| C/C(=C/CO)C(=[SiH2])Cl | 266 |

| isomer | energy |
|---|---|
| FC/C(=C1\S2=NC12Cl)C1CC1 | 0 |
| FC/C(=C1\[S+]2NC12Cl)[C-]1CC1 | 56 |
| F/C=C(\C1CC1)C1(S)N=C1Cl | 68 |